Hydrogen transfer between molecules, calculated (gas phase, electronic energies; relative to the pair in contact; ±0.7 kcal/mol)

(barrier; kcal/mol)
CP(C)CS(=O)(=O)Cl.[CH2-]C#N>>CC#N.CP(C)C=S(=O)([O-])Cl  2.4
O=CCS(=O)(=O)Cl.[CH2-]C#N>>CC#N.O=S(=O)(Cl)/C=C\[O-]  0.8
C=CCCS(=O)(=O)Cl.[C-]#N>>C#N.C=CCC=S(=O)([O-])Cl  7.6
O=S(=O)(Cl)Cc1ccco1.[CH2-]C#N>>CC#N.O=S([O-])(Cl)=Cc1ccco1  3.1
CC(=O)[O-].CC(C)CS(=O)(=O)Cl>>CC(=O)O.CC(C)C=S(=O)([O-])Cl  8.0
CC(=O)[O-].O=S(=O)(Cl)Cc1ccccc1>>CC(=O)O.O=S([O-])(Cl)=Cc1ccccc1  5.3
C#CCS(=O)(=O)Cl.CC(=O)[O-]>>C#CC=S(=O)([O-])Cl.CC(=O)O  6.1
CS(=O)(=O)Cl.[CH2-]C#N>>C=C=N.C=S(=O)([O-])Cl  9.9
COCS(=O)(=O)Cl.[C-]#N>>C#N.COC=S(=O)([O-])Cl  9.6
CP(C)CS(=O)(=O)Cl.[C-]#N>>C#N.CP(C)C=S(=O)([O-])Cl  10.5
CC#CCS(=O)(=O)Cl.[C-]#N>>C#N.CC#CC=S(=O)([O-])Cl  5.4
O=S(=O)(Cl)CCCl.[CH2-]C#N>>CC#N.O=S(=O)(Cl)C[CH-]Cl  14.5
C=C[O-].CS(=O)(=O)Cl>>C=S(=O)([O-])Cl.CC=O  10.6
O=S(=O)(Cl)COC(F)(F)F.[Br-]>>Br.O=S([O-])(Cl)=COC(F)(F)F  27.3
O=S(=O)(Cl)CCO.[CH2-]C#N>>CC#N.O=S([O-])(Cl)=CCO  2.7